Calculated reaction energies (gas phase, electronic energies; products apart; closed-shell steps only; machine-learned potential, ±2 kJ/mol)

reaction, reaction energy (kJ/mol)
CC(=O)O[C@H]1N[C@H]1Br -> BrC1C=N1.CC(=O)O | +85
CC(=O)O[C@H]1N[C@H]1Br -> Br.CC(=O)OC1C=N1 | +98
CC(=O)O[C@H]1N[C@H]1Br -> CC(=O)OC(Br)C=N | -68
CC(=O)O[C@H]1N[C@H]1Br -> C=C=O.O[C@H]1N[C@H]1Br | +149
CC(=O)O[C@H]1N[C@H]1Br -> CC(=O)C(Br)NC=O | -118
CC(=O)O[C@H]1N[C@H]1Br -> C=C(O)O[C@H]1N[C@H]1Br | +109
CC(=O)[C@H]1N[C@@H]1Oc1ccccc1 -> CC(=O)CC(=N)Oc1ccccc1 | -88
CC(=O)[C@H]1N[C@@H]1Oc1ccccc1 -> CC(=O)C1C=N1.Oc1ccccc1 | +109